Calculated barriers (electronic energies, gas phase; relative to separate molecules; from a machine-learned potential)

CC/C=C1/CC[CH:1]([Cl:2])[CH2:3]1>>CC/C=C1/CC[CH:1]=[CH:3]1.[ClH:2]
broken C1-Cl2, C3-H4; formed Cl2-H4
barrier 52.6 ± 0.6 kcal/mol

CC/C=C1/C[CH2:1][CH:2]([Cl:3])C1>>CCC=C1C[CH:1]=[CH:2]C1.[ClH:3]
broken C1-H4, C2-Cl3; formed Cl3-H4
barrier 55.6 ± 0.6 kcal/mol

ClC1CC/C(=C/[CH2:2][CH3:1])[CH2:3]1>>ClC1CCC(C=[CH2:2])=[CH:3]1.[CH4:1]
broken C1-C2, C3-H4; formed C1-H4
barrier 79.5 ± 2.1 kcal/mol

CC/[CH:1]=C1/C[CH2:2][CH:3](Cl)[CH2:4]1>>CC[CH2:1]C(C/[CH:2]=[CH:3]\Cl)=[CH2:4]
broken C2-H5, C3-C4; formed C1-H5
barrier 82.4 ± 2.1 kcal/mol

CC/[CH:1]=[C:2]1\CC(Cl)[CH2:3]C1>>CC[CH2:1][C@@:2]12C[C@H](Cl)[C@@H:3]1C2
broken C3-H4; formed C1-H4, C2-C3
barrier 90.6 ± 2.1 kcal/mol

Br/[CH:2]=N/C=[S:1].Cl/[CH:3]=[CH:4]/CBr>>Cl[C@H:3]1[S:1]C=N[C@@H:2](Br)[C@@H:4]1CBr
formed S1-C3, C2-C4
barrier 12.7 ± 0.7 kcal/mol

Br/[CH:2]=N/C=[S:1].Cl/[CH:3]=[CH:4]/CBr>>Cl[C@@H:3]1[C@H:2](Br)N=C[S:1][C@H:4]1CBr
formed S1-C4, C2-C3
barrier 13.7 ± 0.7 kcal/mol

Br/[CH:2]=N/C=[S:1].Cl/[CH:3]=C/CBr>>Cl/[C:3](=C/CBr)[CH:2](Br)/N=C\[SH:1]
broken C3-H4; formed S1-H4, C2-C3
barrier 26.5 ± 0.7 kcal/mol

Cl/[CH:3]=[CH:4]/CBr.S=[CH:1]/N=[CH:2]/Br>>S=[C:1]=N[C@@H:2](Br)[C@@H:3](Cl)[CH2:4]CBr
broken C1-H5; formed C2-C3, H5-C4
barrier 33.4 ± 0.7 kcal/mol

[S+]#[C:2]/C(C=[CH2:1])=[B-]1/C=NCN1>>S=[C:2]1C(B2C=NCN2)=C[CH2:1]1
formed C1-C2
barrier 32.6 ± 0.7 kcal/mol

C=C/C([C:1]#[S+:2])=[B-:3]1\C=N[CH2:4]N1>>C=CC1=[C:1]([SH:2])[B-:3]12C=N[CH:4]=[NH+]2
broken C4-H5; formed C1-B3, S2-H5
barrier 51.3 ± 0.8 kcal/mol

C=C/C(=[B-]1\C=N[CH2:2]N1)[C:1]#[S+]>>C=C/C(=[B-]1\C=N[CH:2]=[NH+]1)[CH:1]=S
broken C2-H3; formed C1-H3
barrier 78.1 ± 0.7 kcal/mol

C=C/C(C#[S+])=[B-:1]1\[CH:2]=NC[NH:3]1>>C=CC(C#[S+])=[B-:1]=[N:3]CN=[CH2:2]
broken B1-C2, N3-H4; formed C2-H4
barrier 81.0 ± 0.7 kcal/mol

C=C/C(C#[S+])=[B-]1\C=[N:1][CH2:2][NH:3]1>>C=C/C(C#[S+])=[B-](\C=[NH:1])[N:3]=[CH2:2]
broken N1-C2, N3-H4; formed N1-H4
barrier 109.3 ± 0.7 kcal/mol

BrCC1=CC1[NH2:1].C1O[C:2]2=C(C2)S1>>BrCC1=C[C@H]1[NH2+:1][C@@:2]12C[C-]1SCO2
formed N1-C2
barrier 6.5 ± 0.9 kcal/mol